Computed reactions, easiest found (gas phase, no zero-point energy; products apart; closed-shell steps only; machine-learned potential)

From CS(=O)(=O)CC(N)CN

| product | reaction energy (kcal/mol) | barrier (kcal/mol) |
|---|---|---|
| CS1(=O)(O)CC(N)CN1 | +47.5 ± 0.6 | 54.5 ± 0.7 |
| C=S(C)(=O)O.N=CCN | +67.2 ± 0.7 | 60.7 ± 0.7 |
| CS1(=O)(O)CC(CN)N1 | +58.4 ± 0.6 | 64.2 ± 0.7 |
| C=S(=O)(O)CC(N)CN | +48.1 ± 0.6 | 64.6 ± 0.6 |
| CS(=O)(O)=CC(N)CN | +42.8 ± 0.6 | 65.2 ± 0.6 |

From COC(N)CBr

| product | reaction energy (kcal/mol) | barrier (kcal/mol) |
|---|---|---|
| COC(Br)CN | +0.5 ± 0.4 | 49.0 ± 0.5 |
| CO.N=CCBr | +18.0 ± 0.4 | 57.1 ± 0.4 |
| CO.N/C=C\Br | +17.4 ± 0.4 | 60.2 ± 0.4 |
| Br.COC1CN1 | +35.2 ± 0.5 | 62.0 ± 0.5 |
| Br.C=C(N)OC | +14.3 ± 0.4 | 63.4 ± 0.4 |
| CO.N/C=C/Br | +21.2 ± 0.4 | 64.3 ± 0.4 |
| CO/C=C/Br.N | +20.9 ± 0.4 | 72.2 ± 0.4 |
| CC(N)OCBr | -4.8 ± 0.4 | 78.1 ± 0.5 |
| CBr.COC=N | +11.1 ± 0.4 | 81.2 ± 0.4 |
| C.NC(=O)CBr | -17.5 ± 0.4 | 97.5 ± 0.5 |

From NC(CF)Cc1ccc(C(F)(F)F)cc1

| product | reaction energy (kcal/mol) | barrier (kcal/mol) |
|---|---|---|
| C=C1C=CC(C(F)(F)F)=CC1.N=CCF | +52.1 ± 1.1 | 67.2 ± 1.1 |
| N[C@@H]1CC2=CCC(C(F)(F)F)=C[C@@H]2[C@H]1F | +15.7 ± 1.1 | 102.4 ± 1.1 |

From C[Si](C)(C)CC(N)C=O

| product | reaction energy (kcal/mol) | barrier (kcal/mol) |
|---|---|---|
| C[Si](C)(C)C[C@@H]1N[C@@H]1O | +18.8 ± 0.6 | 60.1 ± 0.6 |
| C[Si](C)(C)C/C(N)=C\O | +6.6 ± 0.6 | 74.0 ± 0.6 |
| C[Si]1(C)C[C@@H](N)[C@H](O)C1 | -4.5 ± 0.6 | 77.2 ± 0.7 |
| C[Si](C)(CC=O)CCN | +2.6 ± 0.6 | 95.5 ± 0.6 |